Computed reactions and their energies (gas phase, electronic energies; products apart; ±3 kJ/mol)

From C[C@H](O)N([SiH3])[C@](C)(F)SS

| product | reaction energy (kJ/mol) | kind |
|---|---|---|
| C/C(F)=N/C(C)O.[SiH3]SS | +45 |  |
| CC(F)(N[SiH3])SS.CC=O | +42 | loss of acetaldehyde |
| C/C(F)=N\[SiH3].CC(O)SS | +50 |  |
| C.CC(F)(SS)N([SiH3])C=O | 0 | loss of methane |

* * *

From C=[N+](C)Cc1ccc(C#N)cc1

| product | reaction energy (kJ/mol) | kind |
|---|---|---|
| CN1CC2=C[CH+]C(C#N)=CC2C1 | +154 | ring closure (ring of 5) |
| C=[N+]1CC2(C=CC(C#N)=CC2)C1 | +153 |  |